Loss of hydrogen cyanide: 8 computed examples (electronic energies, gas phase; closed-shell steps only; from a machine-learned potential)

barrier in kJ/mol
- C=N[C@@]1(Cl)O[C@H](C)CC1=S → C#N.CC1CC(S)=C(Cl)O1: 153 ± 3
- CC(C)=C(O)C(C=N)PCN → C#N.CC(C)/C(O)=C\PCN: 183 ± 3
- C=NC(C)C(=C)O → C#N.C/C=C(/C)O: 194 ± 2
- N=CC=C=O → C#CO.C#N: 239 ± 1
- C=N/C(C(=C)F)=C(/F)Cl → C#N.CC(F)=C=C(F)Cl: 243 ± 3
- N=CN[SiH2]C(F)CN → C#N.NCC(F)[SiH2]N: 313 ± 2
- C=Nc1ccsn1 → C#N.[c-]1ccs[nH+]1: 365 ± 2
- C/C(=C\Br)C(C)(C)CC=N → C#N.C/C(=C\Br)C(C)(C)C: 435 ± 3